Computed reactions and barriers (electronic energies, gas phase; reactants and products apart; closed-shell steps only)

CC(=O)C[CH:1]=[O:2].[SiH4:3] → CC(=O)C[CH2:1][O:2][SiH3:3] (addition): broken Si3–H4; formed C1–H4, O2–Si3; ΔE = -182 ± 2 kJ/mol   Ea = 144 ± 2 kJ/mol

---

O=C(c1ccc(Cl)cc1)[CH2:1][CH2:2][Cl:3] → O=C(c1ccc(Cl)cc1)[CH:1]=[CH2:2].[ClH:3] (loss of hydrogen chloride): broken C1–H4, C2–Cl3; formed Cl3–H4; ΔE = 81 ± 4 kJ/mol   Ea = 253 ± 4 kJ/mol

ClC[CH2:1]C(c1ccc(Cl)cc1)=[O:2] → ClC/[CH:1]=C(/c1ccc(Cl)cc1)[OH:2] ([1,3] hydrogen shift): broken C1–H3; formed O2–H3; ΔE = 41 ± 4 kJ/mol   Ea = 295 ± 4 kJ/mol

O=C(C[CH2:3]Cl)c1c[cH:2]c(Cl)c[cH:1]1 → O=C1C[C@H:3](Cl)[C@H:1]2C=C(Cl)[CH2:2]C=C12 (rearrangement): broken C3–H4; formed C1–C3, C2–H4; ΔE = 67 ± 4 kJ/mol   Ea = 431 ± 4 kJ/mol

---

C[CH:1]=[O:2].O[OH:3] → C[CH:1]([OH:2])[O:3]O (addition): broken O3–H4; formed C1–O3, O2–H4; ΔE = -72 ± 1 kJ/mol   Ea = 133 ± 1 kJ/mol

O=[CH:1][CH3:2].O[OH:3] → O=[CH:1][O:3]O.[CH4:2] (exchange): broken C1–C2, O3–H4; formed C1–O3, C2–H4; ΔE = -62 ± 1 kJ/mol   Ea = 271 ± 1 kJ/mol

---

N#CCC(=[O:1])[CH2:2]C#N → N#CC/C([OH:1])=[CH:2]\C#N ([1,3] hydrogen shift): broken C2–H3; formed O1–H3; ΔE = 19 ± 2 kJ/mol   Ea = 269 ± 2 kJ/mol

N#CC[C:1](=O)[CH2:2]C#[N:3] → N#CC[C:1](=O)[N:3]=C=[CH2:2] ([1,3] shift of a group): broken C1–C2; formed C1–N3; ΔE = 92 ± 2 kJ/mol   Ea = 288 ± 2 kJ/mol

N#C[CH2:2][C:1](=O)[CH2:3]C#[N:4] → C(=[CH2:3])=[NH:4].N#C[CH:2]=[C:1]=O (fragmentation): broken C1–C3, C2–H5; formed N4–H5; ΔE = 206 ± 2 kJ/mol   Ea = 288 ± 2 kJ/mol

N#CCC(=O)[CH2:1]C#[N:2] → N#CCC(=O)[CH:1]=C=[NH:2] (rearrangement): broken C1–H3; formed N2–H3; ΔE = 68 ± 2 kJ/mol   Ea = 339 ± 2 kJ/mol

N#C[CH2:2][C:1](=O)[CH2:3]C#N → N#C[CH3:2].N#C[CH:3]=[C:1]=O (fragmentation): broken C1–C2, C3–H4; formed C2–H4; ΔE = 89 ± 2 kJ/mol   Ea = 385 ± 2 kJ/mol

---

C[N:3](C)[CH3:4].NC[CH:1]=[O:2] → C[N:3](C)[CH:1](CN)[O:2][CH3:4] (two become one): broken N3–C4; formed C1–N3, O2–C4; ΔE = -33 ± 2 kJ/mol   Ea = 243 ± 2 kJ/mol

CN(C)[CH3:3].NC[CH:1]=[O:2] → CN(C)[CH2:3][CH:1](CN)[OH:2] (addition): broken C3–H4; formed C1–C3, O2–H4; ΔE = -75 ± 2 kJ/mol   Ea = 310 ± 2 kJ/mol

---

NC1(CF)OC[O:3][N:2]1[CH3:1] → NC(CF)(OC[OH:3])[N:2]=[CH2:1] (rearrangement): broken C1–H4, N2–O3; formed O3–H4; ΔE = -101 ± 3 kJ/mol   Ea = 239 ± 9 kJ/mol

---

C=CC(=[CH2:1])[O:2][C:3](C)(CC)[NH:4]C → C=CC([CH3:1])=[O:2].CC/[C:3](C)=[N:4]/C (fragmentation): broken O2–C3, N4–H5; formed C1–H5; ΔE = -2 ± 3 kJ/mol   Ea = 109 ± 3 kJ/mol

C=CC(=C)OC(C)([CH2:1]C)[NH:2]C → C=CC(=C)OC(C)([CH-:1]C)[NH2+:2]C ([1,3] hydrogen shift): broken C1–H3; formed N2–H3; ΔE = 305 ± 4 kJ/mol   Ea = 314 ± 3 kJ/mol

C=C([CH:1]=C)[O:2][C:3](C)(CC)[NH:4]C → C=C([CH:1]=C)[OH:2].CC/[C:3](C)=[N:4]\C (fragmentation): broken C1–H5, O2–C3, N4–H6; formed C1–H6, O2–H5; ΔE = 42 ± 3 kJ/mol   Ea = 344 ± 3 kJ/mol

---

COc1c[cH:2]c(C(C)=O)c[cH:1]1.c1c[cH:3][cH:4]o1 → COC1=C[C@@H:2]2C(C(C)=O)=C[C@H:1]1[C@@H:4]1OC=C[C@H:3]21 ([4+2] cycloaddition): formed C1–C4, C2–C3; ΔE = 67 ± 3 kJ/mol   Ea = 184 ± 3 kJ/mol

COc1ccc(C(C)=[O:1])[cH:2]c1.c1co[cH:3]c1 → COC1=C[CH:2]([c:3]2ccco2)/C(=C(/C)[OH:1])C=C1 (addition): broken C3–H4; formed O1–H4, C2–C3; ΔE = 52 ± 3 kJ/mol   Ea = 209 ± 3 kJ/mol

---

FC(F)C[CH:1]=[O:2].[SiH4:3] → FC(F)C[CH2:1][O:2][SiH3:3] (addition): broken Si3–H4; formed C1–H4, O2–Si3; ΔE = -182 ± 2 kJ/mol   Ea = 157 ± 2 kJ/mol

O=CC[CH:1](F)[F:2].[SiH4:3] → O=CC[CH2:1]F.[F:2][SiH3:3] (exchange): broken C1–F2, Si3–H4; formed C1–H4, F2–Si3; ΔE = -175 ± 2 kJ/mol   Ea = 308 ± 2 kJ/mol

---

C[OH:3].FC(F)C[CH:1]=[O:2] → C[O:3][CH:1](CC(F)F)[OH:2] (addition): broken O3–H4; formed C1–O3, O2–H4; ΔE = -73 ± 2 kJ/mol   Ea = 125 ± 2 kJ/mol

C[OH:2].O=[CH:1]CC(F)F → C[O:2][C:1](=O)CC(F)F.[H:3][H:4] (exchange): broken C1–H3, O2–H4; formed C1–O2, H3–H4; ΔE = -31 ± 2 kJ/mol   Ea = 258 ± 2 kJ/mol

C[OH:3].O=[CH:1][CH2:2]C(F)F → C[O:3][CH:1]=O.FC(F)[CH3:2] (exchange): broken C1–C2, O3–H4; formed C1–O3, C2–H4; ΔE = -72 ± 2 kJ/mol   Ea = 278 ± 2 kJ/mol

---

O=CC[c:1]1ccnc[cH:2]1.[O+](=[O:3])[O-:4] → O=CC[C@@:1]12C=CN=C[C@@H:2]1[O:4]O[O:3]2 ([3+2] cycloaddition): formed C1–O3, C2–O4; ΔE = -86 ± 4 kJ/mol   Ea = 58 ± 4 kJ/mol

O=[CH:1]Cc1ccncc1.[O+](=[O:2])[O-:3] → O=[C:1](Cc1ccncc1)[O:2]O[OH:3] (addition): broken C1–H4; formed C1–O2, H4–O3; ΔE = -272 ± 4 kJ/mol   Ea = 65 ± 9 kJ/mol

[O+](=[O:3])[O-:4].c1cc(C[CH:1]=[O:2])ccn1 → c1cc(C[CH:1]2[O:2][O:3]O[O:4]2)ccn1 ([3+2] cycloaddition): formed C1–O4, O2–O3; ΔE = 19 ± 4 kJ/mol   Ea = 68 ± 4 kJ/mol

O=CCc1ccn[cH:1]c1.[O+](=[O:2])[O-:3] → O=CCc1ccn[c:1]([O:2]O[OH:3])c1 (addition): broken C1–H4; formed C1–O2, H4–O3; ΔE = -220 ± 4 kJ/mol   Ea = 122 ± 9 kJ/mol

O=CCc1ccnc[cH:1]1.[O+](=[O:2])[O-:3] → O=CCc1ccnc[c:1]1[O:2]O[OH:3] (addition): broken C1–H4; formed C1–O2, H4–O3; ΔE = -191 ± 4 kJ/mol   Ea = 137 ± 9 kJ/mol

---

Cc1n[c:3](F)c([OH:4])o1.OC1C[CH:1]=[C:2]1F → CC1=N[C@@:3](F)([C@H:1]2C[C@H](O)[C@@H:2]2F)C(=[O:4])O1 (addition): broken O4–H5; formed C1–C3, C2–H5; ΔE = -208 ± 4 kJ/mol   Ea = 110 ± 4 kJ/mol

Cc1nc(F)c([OH:3])o1.OC1C[CH:1]=[C:2]1F → Cc1nc(F)c([O:3][C@@H:1]2C[C@H](O)[C@H:2]2F)o1 (addition): broken O3–H4; formed C1–O3, C2–H4; ΔE = -93 ± 4 kJ/mol   Ea = 216 ± 4 kJ/mol

Cc1nc(F)c([OH:3])o1.OC1C[CH:1]=[C:2]1F → Cc1nc(F)c([O:3][C@H:1]2C[C@H](O)[C@@H:2]2F)o1 (addition): broken O3–H4; formed C1–O3, C2–H4; ΔE = -85 ± 4 kJ/mol   Ea = 232 ± 4 kJ/mol